Lowest calculated barriers found (electronic energies, gas phase; reactants and products apart; closed-shell steps only)

# CC[C@H](C)[C@H](F)C(N)=S

| product | barrier (kcal/mol) | reaction energy (kcal/mol) |
|---|---|---|
| CC[C@H](C)[C@H](F)C(=N)S | 43 ± 1 | +16 ± 1 |
| CC[C@H](C)[C@H]1SC1=N.F | 45 ± 1 | +30 ± 1 |
| C=CCC.N/C(S)=C\F | 63 ± 1 | +47 ± 1 |
| C/C=C/C.N/C(S)=C/F | 70 ± 1 | +48 ± 1 |
| CCC(C)/C(F)=C(/[NH3+])[S-] | 85 ± 1 | +38 ± 1 |
| CCC(C)CF.N=C=S | 98 ± 1 | +20 ± 1 |

* * *

# C1NC2=C(N1)OC2

| product | barrier (kcal/mol) | reaction energy (kcal/mol) |
|---|---|---|
| C=C1NCNC1=O | 16 ± 1 | -77 ± 1 |
| [CH2-]/[NH+]=C1/OCC1=N | 23 ± 1 | -2 ± 1 |

* * *

# C=NCC(=C=O)CP

| product | barrier (kcal/mol) | reaction energy (kcal/mol) |
|---|---|---|
| O=C1CN2CC12CP | 33 ± 1 | +6 ± 1 |
| C=NCC#CO.C=P | 63 ± 1 | +56 ± 1 |

* * *

# C=C(Cl)CSC(C)(O)O

| product | barrier (kcal/mol) | reaction energy (kcal/mol) |
|---|---|---|
| C=C(Cl)CS.CC(=O)O | 35 ± 1 | -4 ± 1 |
| C=C(Cl)CSC(C)=O.O | 43 ± 1 | -1 ± 1 |
| C=C1CSC(C)(O)O1.Cl | 55 ± 1 | +3 ± 1 |
| C=C=CSC(C)(O)O.Cl | 66 ± 1 | +31 ± 1 |
| C[C@]1(O)OC[C@H](Cl)CS1 | 73 ± 1 | -11 ± 1 |
| C=C(Cl)CSC(=C)O.O | 75 ± 1 | +19 ± 1 |
| C.C=C(Cl)CSC(=O)O | 83 ± 1 | -6 ± 1 |

* * *

# C/N=C1\CCC1(N)CO

| product | barrier (kcal/mol) | reaction energy (kcal/mol) |
|---|---|---|
| C=NC1=C(CO)CC1.N | 78 ± 1 | +21 ± 1 |
| CC/C(=N\C)C(=N)CO | 88 ± 1 | -8 ± 1 |
| CCC(=N)CO.[C-]#[N+]C | 93 ± 1 | +15 ± 1 |
| C/N=C1\CCC1N.C=O | 95 ± 1 | +25 ± 1 |

* * *

# CCC(C)(C)O/C=C/N

| product | barrier (kcal/mol) | reaction energy (kcal/mol) |
|---|---|---|
| C=C(C)CC.NCC=O | 45 ± 1 | +8 ± 1 |

* * *

# CC1CP(/N=C/N)S1

| product | barrier (kcal/mol) | reaction energy (kcal/mol) |
|---|---|---|
| C=CC.N/C=N/P=S | 39 ± 1 | +17 ± 1 |
| CC1CP(NC=N)S1 | 44 ± 1 | +1 ± 1 |
| C[C@H]1CP=N[C@H](N)S1 | 48 ± 1 | +20 ± 1 |

* * *

# CNCC(C)(C)N1[C@H]2CC[C@H]21

| product | barrier (kcal/mol) | reaction energy (kcal/mol) |
|---|---|---|
| CNCC(C)(C)[N+]1=CCC[CH-]1 | 39 ± 2 | -4 ± 1 |

* * *

# COC[C@]1(O)OC[C@]1(C)Cl

| product | barrier (kcal/mol) | reaction energy (kcal/mol) |
|---|---|---|
| COCC(=O)C(C)(Cl)CO | 44 ± 1 | -9 ± 1 |
| C=O.COC/C(O)=C(/C)Cl | 54 ± 1 | +19 ± 1 |
| C=C1COC1(O)COC.Cl | 61 ± 1 | +25 ± 1 |
| C=C(C)Cl.COCC(=O)O | 64 ± 1 | -6 ± 1 |
| COCC1(O)OC=C1C.Cl | 66 ± 1 | +25 ± 1 |
| CO/C=C1/OCC1(C)Cl.O | 76 ± 1 | +25 ± 1 |

* * *

# F[C@]12NC[C@H]1O2.O=CC1C=C1

| product | barrier (kcal/mol) | reaction energy (kcal/mol) |
|---|---|---|
| O[C@H](C1C=C1)N1C[C@H]2O[C@]21F | 38 ± 1 | -6 ± 1 |

* * *

# CC1=CC(CCl)C=C(C)C1

| product | barrier (kcal/mol) | reaction energy (kcal/mol) |
|---|---|---|
| C=C1C=C(C)CC(C)=C1.Cl | 55 ± 1 | +9 ± 1 |
| CCl.Cc1cccc(C)c1 | 66 ± 1 | -8 ± 1 |
| CC1=C[C@H]2C[C@@](C)(C1)[C@H]2Cl | 79 ± 2 | +6 ± 1 |
| CC#CC(C=C(C)C)CCl | 118 ± 1 | +36 ± 1 |

* * *

# CC(O)C(=O)PN(C)C

| product | barrier (kcal/mol) | reaction energy (kcal/mol) |
|---|---|---|
| C[C@H](O)[C@@H]1OP1N(C)C | 47 ± 1 | -2 ± 1 |
| CC(O)/C(O)=P\N(C)C | 49 ± 1 | +10 ± 1 |
| C[C@H]1O[C@]1(O)PN(C)C | 53 ± 1 | +18 ± 1 |
| CC=O.CN(C)P.[C-]#[O+] | 66 ± 1 | +22 ± 1 |
| C/C(O)=C(\O)PN(C)C | 74 ± 1 | +7 ± 1 |